Calculated reactions (gas phase, no zero-point energy; ±3 kJ/mol)

C=C(CC)C(BC)(BO)CS
* C=S.CB/C(BO)=C(/C)CC, Ea = 163 kJ/mol
* CBC/C(=C/CSBO)CC, Ea = 227 kJ/mol
* CB[C@]1(BO)CSC[C@H]1CC, Ea = 277 kJ/mol
* CB[C@]1(CS)BOC[C@H]1CC, Ea = 321 kJ/mol